Loss of hydrogen fluoride, calculated (electronic energies, gas phase; products apart; closed-shell steps only; from a machine-learned potential, ±0.03 eV)

(reaction energy, barrier; eV)
O=C[C@]1([C@H](O)F)CCS1 → F.O=CC1(C=O)CCS1: +0.60, 2.15
O=C(O)C(=O)CCF → C=CC(=O)C(=O)O.F: +0.43, 2.75
O=C(O)C(=O)CC(F)F → F.O=C(O)C(=O)/C=C\F: +1.01, 2.96
C#CCC(F)C(=O)OC → C#C/C=C\C(=O)OC.F: +0.38, 3.19
CS/C(=N\CS)C(F)C#N → CSC(=C/C#N)/N=C/S.F: -0.04, 3.83